Computed reactions and their energies (gas phase, electronic energies; reactants and products apart; closed-shell steps only; from a machine-learned potential)

reactant: FCCC(O[BH2-:3][CH3:2])=[OH+:1]
product: FCCC(O[BH2:3])=[O:1].[CH4:2]
bonds: broken O1-H4, C2-B3; formed H4-C2
reaction energy: -42 ± 2 kJ/mol

reactant: C[BH2-:2]O[C:1](=[OH+])CCF
product: C[BH:2]O[CH:1](O)CCF
bonds: broken B2-H3; formed C1-H3
reaction energy: -93 ± 2 kJ/mol

reactant: [OH+]=[C:1](CCF)O[BH2-:3][CH3:2]
product: O[C:1](CCF)(O[BH2:3])[CH3:2]
bonds: broken C2-B3; formed C1-C2
reaction energy: -60 ± 2 kJ/mol

reactant: C[BH2-][O:2]C(=[OH+])[CH2:1]CF
product: C[BH2-][OH+:2]/C(O)=[CH:1]/CF
bonds: broken C1-H3; formed O2-H3
reaction energy: 137 ± 2 kJ/mol

reactant: C[O:1][C@@:2]1([OH:3])C[C@@H]2O[C@@H]2C1
product: C1[C@@H]2O[C@@H]2C[C:2]1=[O:3].C[OH:1]
bonds: broken O1-C2, O3-H4; formed O1-H4
reaction energy: 45 ± 2 kJ/mol

reactant: CO[C@@]1(O)C[C@@H:1]2[O:2][C@@H:3]2C1
product: COC1(O)C[CH2:1][C:3](=[O:2])C1
bonds: broken C1-O2, C3-H4; formed C1-H4
reaction energy: -104 ± 2 kJ/mol

reactant: CO[C@:1]1([OH:2])C[C@H]2O[C@H]2[CH2:3]1
product: CO[C:1](C[C@H]1O[C@H]1[CH3:3])=[O:2]
bonds: broken C1-C3, O2-H4; formed C3-H4
reaction energy: -36 ± 2 kJ/mol

reactant: [S-][N+]#CC1=[N:3][CH:2]1[OH:1]
product: [S-][N+]#CC([CH:2]=[O:1])=[NH:3]
bonds: broken O1-H4, C2-N3; formed N3-H4
reaction energy: -116 ± 2 kJ/mol

reactant: [S-][N+]#[C:5][C:4]1=[N:3][CH:2]1[OH:1]
product: [O:1]=[CH:2][C:4]#[N:3].[S-][N+]#[CH:5]
bonds: broken O1-H6, C2-N3, C4-C5; formed C5-H6
reaction energy: -45 ± 2 kJ/mol

reactant: O[CH:1]1[N:2]=[C:3]1[C:4]#[N+][S-:5]
product: O[CH:1]([C:3]#[N:2])[S:5][N+]#[C-:4]
bonds: broken C1-N2, C3-C4; formed C1-S5
reaction energy: -105 ± 2 kJ/mol

reactant: C[C@@H]1[C@@H]([SiH3])[C@@H:2]([SiH3:3])[O:1]1
product: C[C@@H]1[C@@H]([SiH3])[CH2:2][SiH2:3][O:1]1
bonds: broken O1-C2, Si3-H4; formed O1-Si3, C2-H4
reaction energy: -255 ± 2 kJ/mol

reactant: CN(O)O[CH:2]=[CH2:1].C[CH:3](N)/C=[CH:4]\F
product: CN(O)O[C@@H:2]([CH3:1])[C@@H:4](F)/C=[C:3](\C)N
bonds: broken C3-H5; formed C1-H5, C2-C4
reaction energy: -146 ± 4 kJ/mol

reactant: C=CON(C)[OH:1].CC(N)/[CH:2]=[CH:3]\F
product: C=CON(C)[O:1][C@H:2]([C@H](C)N)[CH2:3]F
bonds: broken O1-H4; formed O1-C2, H4-C3
reaction energy: -73 ± 4 kJ/mol

reactant: C=C(O)C1=C(Cl)[C:1](C)(C=O)[CH2:2]1
product: C=C(O)C(/C(Cl)=[C:1](/C)C=O)=[CH2:2]
bonds: broken C1-C2
reaction energy: -24 ± 3 kJ/mol

reactant: O=CC1([CH3:3])CC(C(O)=[CH2:1])=[C:2]1Cl
product: O=C[C@@]12C/C(=C(/O)[CH3:1])[C@:2]1(Cl)[CH2:3]2
bonds: broken C3-H4; formed C1-H4, C2-C3
reaction energy: 32 ± 3 kJ/mol

reactant: CSC(=N)[C@:2](C)(C=[CH2:1])[C@H:3](C)[NH2:4]
product: CSC(=N)/[C:2](C)=C/[CH3:1].C[CH:3]=[NH:4]
bonds: broken C2-C3, N4-H5; formed C1-H5
reaction energy: 55 ± 3 kJ/mol

reactant: CSC(=N)[C@@](C)([C@H](C)[NH2:3])[CH:2]=[CH2:1]
product: CSC(=N)[C@@]1(C)[C@H](C)[NH:3][C@@H:2]1[CH3:1]
bonds: broken N3-H4; formed C1-H4, C2-N3
reaction energy: 11 ± 3 kJ/mol

reactant: C=C[C@:1](C)([C@H](C)N)[C:2](SC)=[NH:3]
product: C=C[C@H:1](C)[C@H](C)N.CS[C:2]#[N:3]
bonds: broken C1-C2, N3-H4; formed C1-H4
reaction energy: 55 ± 3 kJ/mol

reactant: CSC(=N)[C@@](C)([C@@H](N)[CH3:3])[CH:2]=[CH2:1]
product: CSC(=N)[C@@]1(C)[C@@H](N)[CH2:3][CH2:1][CH2:2]1
bonds: broken C3-H4; formed C1-C3, C2-H4
reaction energy: -73 ± 3 kJ/mol

reactant: C[O:1][C:2](C)(CO)[NH:3]O
product: C/[C:2](CO)=[N:3]/O.C[OH:1]
bonds: broken O1-C2, N3-H4; formed O1-H4
reaction energy: 25 ± 2 kJ/mol

reactant: CO[C:1](C)([CH2:2]O)[NH:3][OH:4]
product: CO[C:1](C)([NH:3][CH2:2]O)[OH:4]
bonds: broken C1-C2, N3-O4; formed C1-O4, C2-N3
reaction energy: -167 ± 2 kJ/mol

reactant: CO[C:1](CO)([CH3:2])[NH:3]O
product: CO[C:1](CO)=[CH2:2].O[NH2:3]
bonds: broken C1-N3, C2-H4; formed N3-H4
reaction energy: 99 ± 2 kJ/mol